Computed reactions, easiest found (gas phase, electronic energies; products apart; machine-learned potential, ±3 kJ/mol)

From O=CCN=C=[NH+][B-](F)(F)F
- F[B-](F)(F)/[NH+]=C1\N=CCO1: ΔE = -71 kJ/mol; activation energy 145 kJ/mol
- F.O=CCN=C=NB(F)F: ΔE = 108 kJ/mol; activation energy 162 kJ/mol
- OC1CN1C#[N+][B-](F)(F)F: ΔE = 84 kJ/mol; activation energy 188 kJ/mol
- O/C=C/N=C=[NH+][B-](F)(F)F: ΔE = 28 kJ/mol; activation energy 290 kJ/mol
- C=C=O.N#C[NH2+][B-](F)(F)F: ΔE = 73 kJ/mol; activation energy 299 kJ/mol
- O=CCNC#[N+][B-](F)(F)F: ΔE = -3 kJ/mol; activation energy 371 kJ/mol
- C=NC#[N+][B-](F)(F)F.C=O: ΔE = 135 kJ/mol; activation energy 389 kJ/mol